Loss of chloride, calculated (gas phase, electronic energies; products in contact; closed-shell steps only; machine-learned potential, ±0.6 kcal/mol)

barrier, reaction energy in kcal/mol
C/C([O-])=C\C(=O)CCCl | CC(=O)/C=C1/CCO1.[Cl-] | 21.7 | +10.8
C/C([O-])=C\C(=O)CCCl | C=C/C(O)=C/C(C)=O.[Cl-] | 54.8 | -10.8
C/C([O-])=C\C(=O)CCCl | C=CC(=O)CC(C)=O.[Cl-] | 66.2 | -7.7
C=C(C)N(C)C(Cl)CO | C=C(C)[NH+](C)/C=C\O.[Cl-] | 77.7 | +32.1